Loss of methanethiol, calculated (electronic energies, gas phase; closed-shell steps only; machine-learned potential)

(barrier; kcal/mol)
CCC(S)(CON)SC>>CCC(=S)CON.CS  40.5 ± 0.6
CSC1(N)CC(C)=C1C>>CC1=C(C)C(=N)C1.CS  42.7 ± 0.7
CSC(S)(Br)C=O>>CS.O=CC(=S)Br  43.4 ± 0.5
CSC1(N)CC(C)=C1C>>C=C1CC(N)=C1C.CS  49.6 ± 0.8
CCO[C@@](C)(SC)[C@@H](N)ON>>CCO/C(C)=C(\N)ON.CS  61.4 ± 0.8
CCC(S)(CON)SC>>CC/C(S)=C/ON.CS  63.6 ± 2.1
CCC(S)(CON)SC>>C/C=C(\S)CON.CS  67.5 ± 2.1
CC(CCF)CCS>>C=C(C)CCF.CS  88.1 ± 2.1